Isomers, calculated energies in kcal/mol (electronic energies, gas phase; best shapes found; machine-learned potential, ±0.5 kcal/mol)

isomer,energy
CC/C(C)=C(N)\C=C(/C)Br,0.0
CC[C@@]1(C)C(N)=C[C@@]1(C)Br,2.0
CC[C@H](C)[C@](C)(Br)C=C=N,7.7

isomer,energy
Oc1n[nH]nc1F,0.0
Oc1[nH]nnc1F,7.2
Oc1nn[nH]c1F,8.1
O=c1[nH][nH]nc1F,8.8
N=NC1(O)N=C1F,50.2

isomer,energy
C=C(C)[CH-]C#N,0.0
C=C([CH2-])CC#N,22.9
Cc1c[c-][nH]c1,27.5
C=C(C)[C-]=C=N,34.8
[CH-]=C(C)CC#N,37.4
C=C([CH2-])C=C=N,53.8

isomer,energy
C=C1S/C(=N\OC)C1C,0.0
C#CC(C)/C(=N/O)SC,14.8
C#CC(C)/C(S)=N/OC,18.8
C#CC(C)C(=S)NOC,21.4
C#C/C(C)=C(\S)NOC,31.3